[1,5] hydrogen shift, calculated (gas phase, electronic energies; closed-shell steps only; ±3 kJ/mol)

reaction energy, barrier in kJ/mol
C=C(C)NC(C)S>>CC(C)=[NH+]C(C)[S-]  +71  99
CNC/C(N)=C1\CC1=O>>CNCC(=N)C1=C(O)C1  +40  110
C/C=C(\C=C(\C)N)SC>>CC/C(=C\C(C)=N)SC  -2  120
CCC1=CC(N)=C(C)C1>>CCC1C=C(C)C(N)=C1  +4  132
NC1(Cl)CC(CBr)=C1C(=O)F>>NC1(Cl)CC(=C\Br)/C1=C(\O)F  +96  207
C=C/C(C)=C(\S)CNO[SiH2]C>>C/C=C(\C)C(=S)CNO[SiH2]C  -13  218
CC(=O)c1c[nH]cn1>>CC(=O)C1=NCN=C1  +81  225
CC12CCN=C(CC1)C2=S>>CC12CC=NC(=C1S)CC2  +103  230
CCC1=C(CS)CSN=C1C>>CCC1=C(C)NSC=C1CS  +35  238
CC#CCN(C)C>>C=C=[C-]C[NH+](C)C  +221  250
O/C=C1\COCC=N1>>OCC1=NC=COC1  -16  259
CC1CCC(C=S)=N1>>CC1=N/C(=C/S)CC1  -14  272
C=CN(C)C(=O)CO>>C/C=[N+](C)\C([O-])=C/O  +179  287
NC(=O)/C=C/[O-]>>N=C([O-])/C=C/O  +89  296
CCSC1=NCCC1=C=N>>CCSC1=C(C=N)CC=N1  -37  300
C#CC/C(O)=C/N=O>>C#C/C=C(O)\C=N\O  -53  340